Calculated reaction energies (gas phase, electronic energies; machine-learned potential, ±0.03 eV)

product, reaction energy (eV)

From C=C(O)C1=C(N)N(C)OC1
C/C(O)=C1/CON(C)C1=N	-0.26
C=C(O)C(C=O)/C(N)=N\C	-1.44
CN1OCC2=C(O)CC21N	1.20
C=N/C(N)=C(\CO)C(=C)O	-0.93